Isomers by computed energy, kJ/mol (gas phase, no zero-point energy; best shapes found; ±2 kJ/mol)

| isomer | energy |
|---|---|
| CC(=O)c1cc(=O)cco1 | 0 |
| C=C(O)c1cc(=O)cco1 | 38 |
| CC(=O)C#CC(=O)CC=O | 168 |

| isomer | energy |
|---|---|
| CCOC(C)(C)C(N)=O | 0 |
| CCOC(C)CC(=N)O | 60 |
| CCO[C@]1(C)C[C@]1(N)O | 153 |

| isomer | energy |
|---|---|
| C/C=N/C([SiH3])=C(/C)O | 0 |
| CCN=C=C(C)O[SiH3] | 18 |
| CC/N=C(/[SiH3])C(C)=O | 32 |
| C/C=[NH+]/C([SiH3])=C(/C)[O-] | 35 |
| CCNC(=[SiH2])C(C)=O | 63 |
| C=C(O)/C([SiH3])=N\CC | 72 |

| isomer | energy |
|---|---|
| C=C(N)/C(N)=C/OC | 0 |
| COC1CC(N)=C1N | 38 |
| COC(C)C(N)=C=N | 59 |
| COCCC(N)=C=N | 71 |

| isomer | energy |
|---|---|
| CC(=S)/C(N)=C\N | 0 |
| CC1=C(N)C(N)S1 | 35 |
| CC(=S)C(N)C=N | 43 |
| C=C1SNCC1N | 58 |
| C=C([S-])C(N)C=[NH2+] | 163 |

| isomer | energy |
|---|---|
| CC1(C)C=C(O)C(N)=N1 | 0 |
| CC(C)=CC(=O)C(=N)N | 23 |
| CC(C)=C=C(O)C(=N)N | 122 |

| isomer | energy |
|---|---|
| O=CO[C@H]1N[C@H](Br)OC1=S | 0 |
| O=COC1C(=S)OCN1Br | 106 |
| O=COC(C=S)N(Br)C=O | 112 |
| O=COC1=C(S)OCN1Br | 158 |
| O=COSC1=CN(Br)CO1 | 201 |

| isomer | energy |
|---|---|
| C#CCc1cc(=O)cco1 | 0 |
| C#C/C=C(/C=C=O)OC=C | 155 |
| C#C/C=C1/OC[C@H]2C(=O)[C@@H]12 | 167 |

| isomer | energy |
|---|---|
| N=C1OCCN1N | 0 |
| N#CN(N)CCO | 76 |
| NN1[C]NC(O)C1 | 114 |
| N=C1NN1CCO | 168 |
| NN1[C]NOCC1 | 282 |

| isomer | energy |
|---|---|
| CC1CC(CCl)=[N+]([O-])C1 | 0 |
| C[C@H]1CN2O[C@@]2(CCl)C1 | 33 |
| CC1C/C(=C/Cl)N(O)C1 | 37 |